Computed activation energies (gas phase, electronic energies; closed-shell steps only; from a machine-learned potential, ±0.5 kcal/mol)

From N=C1CON(C(=O)F)C1N

| product | barrier (kcal/mol) | kind |
|---|---|---|
| N=CC(=N)CO/N=C(\O)F | 40.1 |  |
| C=O.N/C=N/C(=O)F.[C-]#[NH+] | 50.0 |  |
| N=C(C=O)C(N)/N=C(\O)F | 60.2 |  |
| NC1=C(N)N(C(=O)F)OC1 | 78.5 | [1,3] hydrogen shift |

From OC1C=CSC=N1

| product | barrier (kcal/mol) | kind |
|---|---|---|
| C#N.O/C=C/C=S | 35.5 | retro-[4+2] cycloaddition |
| O[C-]1C=C[SH+]C=N1 | 45.0 | hydrogen shift |
| N=CS/C=C\C=O | 46.8 |  |
| OC1=N[C@@H]2S[C@@H]2C1 | 62.1 |  |
| C#C.O/C=N/C=S | 63.0 | retro-[4+2] cycloaddition |
| OC1N=CC=CS1 | 66.8 | [1,3] shift of a group |
| OC1C=CS[C]N1 | 74.2 | [1,2] hydrogen shift |
| C=CS/C=N\C=O | 81.7 |  |
| C=C/C(O)=N\C=S | 99.8 |  |